[R]CC(=O)F with methanol (addition): calculated barriers against R (gas phase, electronic energies; relative to separate molecules; lowest routes found; machine-learned potential, ±0.6 kcal/mol)

R = methoxy: CO.COCC(=O)F → COCC(O)(F)OC

barrier, kcal/mol
CO.O=C(F)CF → COC(O)(F)CF: 33.5
CC(=O)NCC(=O)F.CO → COC(O)(F)CNC(C)=O: 34.0
CO.O=C(F)CCCl → COC(O)(F)CCCl: 34.1
CO.O=C(F)CCF → COC(O)(F)CCF: 34.1
CO.COCCC(=O)F → COCCC(O)(F)OC: 34.9
CO.O=C(F)CC1CC1 → COC(O)(F)CC1CC1: 34.9
CO.COCC(=O)F → COCC(O)(F)OC: 35.3
CO.O=C(F)Cc1cccs1 → COC(O)(F)Cc1cccs1: 35.9
CO.CSCC(=O)F → COC(O)(F)CSC: 40.1